Loss of ethylene, calculated reaction energy and barrier (gas phase, no zero-point energy; products apart; closed-shell steps only; from a machine-learned potential)

reaction energy, barrier in kcal/mol
CCBO>>BO.C=C  35.7 ± 0.3  49.0 ± 0.3
CC[C@H]1C=C(C)[C@H](N)O1>>C=C.C[C@H]1C=CO[C@H]1N  29.8 ± 0.6  63.6 ± 0.6
CCNC(=N)CC(C)=O>>C=C.CC(=O)CC(=N)N  21.7 ± 0.6  87.1 ± 0.6
C=CN(C)C(C#N)CC>>C=C.C=C[NH+](C)[CH-]C#N  74.9 ± 0.6  76.8 ± 0.6
CCC1CCCC(=O)C1=O>>C=C.O=C1CCCC=C1O  22.3 ± 0.4  55.1 ± 0.4
CCCC(=O)C(N)(S)Br>>C=C.C=C(O)C(N)(S)Br  36.7 ± 0.6  62.1 ± 0.6
CCCC(C)(C)C(=S)OCC>>C=C.CCCC(C)(C)C(O)=S  18.7 ± 0.8  68.5 ± 0.8
C=C(CCC)/C(N)=C/C>>C=C.C=C(C)/C(N)=C/C  24.9 ± 0.6  60.6 ± 0.7
CCC1(C)OCC=C=C1C>>C=C.CC1=C(C)OCC=C1  -16.6 ± 0.4  50.1 ± 0.4
CCSC(OC)/C(C)=C/O>>C=C.COC(S)/C(C)=C/O  26.3 ± 0.7  77.3 ± 0.7
CCCC(C)(C)C(=S)OCC>>C=C.CCCC(C)(C)C(=O)S  15.5 ± 0.8  48.5 ± 0.8
CCC(N)C#CN(C)N>>C=C.CN(N)C=C=CN  19.2 ± 0.7  59.0 ± 0.7